Easiest reactions found, calculated (gas phase, no zero-point energy; reactants and products apart; closed-shell steps only; from a machine-learned potential)

product, barrier, reaction energy (kcal/mol)

# C=C(CC)C(C)CN=C=O
C=NC(=O)C/C(=C\C)CC	39.5 ± 0.7	15.1 ± 0.7
C/C=C1\CC(=O)NCC1C	59.9 ± 0.7	-13.5 ± 0.7
C=C(C)C(=C)CC.N#CO	63.3 ± 0.7	38.7 ± 0.7
C/C=C1/CC(=O)NCC1C	63.6 ± 0.7	-12.8 ± 0.7
C=CC(=C)CC.C=NC=O	71.8 ± 0.7	43.5 ± 0.7
C=C(C)C(=C)CC.N=C=O	73.6 ± 0.7	14.0 ± 0.7
CC[C@]1(C)[C@@H](C)[C@@H]1N=C=O	76.5 ± 2.1	6.3 ± 0.7
C/C=C1\CN(C=O)CC1C	79.2 ± 2.1	-3.0 ± 0.7
C/C=C1/CN(C=O)CC1C	80.2 ± 0.7	-2.4 ± 0.7
CCC1=CC(=O)NCC1C	82.0 ± 0.7	-17.1 ± 0.7

* * *

# C[BH2-][S+]1CC1CF
C=CCF.CBS	28.6 ± 0.5	-14.6 ± 0.5
CBSC(C)CF	41.6 ± 0.5	-39.4 ± 0.5
C.FC1[BH2-][S+]2CC12	51.0 ± 0.5	9.0 ± 0.5
C=C1C[S+]1[BH2-]C.F	74.7 ± 0.5	22.1 ± 0.5

* * *

# CC1(C=N)N=N1.O=C1N=CC1Br
CC1(C(=N)[C@H]2N=C(O)[C@@H]2Br)N=N1	78.8 ± 2.2	-24.5 ± 0.8